Calculated start, saddle point and product (gas phase, no zero-point energy; ±1.9 kJ/mol)

O=C1PCC1=S → O=C1P2CC12S

9
reactant, positions in Å
O 2.3 1.0 0.1
C 1.2 0.7 -0.0
P -0.4 1.3 -0.8
C -1.0 -0.1 0.4
C 0.5 -0.6 0.5
S 1.1 -2.1 0.7
H -0.3 0.5 -1.9
H -1.7 -0.8 0.0
H -1.3 0.3 1.3

9
transition state, 195 kJ/mol above the reactant
O 2.3 1.3 0.5
C 1.2 0.8 0.3
P -0.3 1.0 -1.0
C -1.0 0.1 0.5
C 0.4 -0.4 0.4
S 0.8 -1.8 -0.5
H 0.0 -0.6 -1.5
H -1.7 -0.7 0.3
H -1.3 0.7 1.3

9
product, 28 kJ/mol relative to the reactant
O 2.2 1.4 0.5
C 1.1 1.0 0.2
P -0.4 1.3 -0.8
C -1.1 0.2 0.5
C 0.3 -0.2 0.2
S 0.8 -1.8 -0.3
H 0.5 -1.7 -1.6
H -1.9 -0.4 0.2
H -1.2 0.6 1.5

Bond lengths, start to saddle to product (Å; atoms in order): P3-H7 1.42, 1.73, 3.29; P3-C5 2.47, 2.06, 1.95; S6-H7 3.93, 1.72, 1.34